Easiest reactions found, calculated (electronic energies, gas phase; reactants and products apart; closed-shell steps only)

CC(C)C(=C=O)NP(N)O

| product | barrier (eV) | reaction energy (eV) |
|---|---|---|
| CC(C)C1=C(O)NP(O)N1 | 1.47 ± 0.03 | -0.58 ± 0.03 |
| CC(C)C(N)=C=O.N=PO | 1.94 ± 0.03 | 1.24 ± 0.03 |
| CC(C)C1=C(O)OP(N)N1 | 1.98 ± 0.03 | -0.46 ± 0.03 |
| CC(C)C(=C=O)NP=N.O | 2.16 ± 0.03 | 1.36 ± 0.03 |
| CC(C)C1NP(O)NC1=O | 2.17 ± 0.03 | -1.77 ± 0.03 |
| CC(C)C(=C=O)/N=P/N.O | 2.26 ± 0.03 | 1.30 ± 0.03 |
| C=CC.NP(O)NC#CO | 3.03 ± 0.03 | 2.42 ± 0.03 |

---

CN1S[C@]12N[C@@H]2SC(F)=S

| product | barrier (eV) | reaction energy (eV) |
|---|---|---|
| CN([S-])C1=[NH+]C1SC(F)=S | 1.21 ± 0.03 | 0.28 ± 0.03 |
| CN=C=S.N=CSC(F)=S | 1.64 ± 0.09 | -1.48 ± 0.03 |
| CN1SC1(C=N)SC(F)=S | 1.74 ± 0.03 | -0.80 ± 0.03 |
| CN1SC(SC(F)=S)C1=N | 1.80 ± 0.03 | -1.31 ± 0.03 |
| C[NH+]([S-])C1=NC1SC(F)=S | 2.90 ± 0.03 | 0.77 ± 0.03 |

---

C1SC2=C1[SiH2]2

| product | barrier (eV) | reaction energy (eV) |
|---|---|---|
| C=C1[SiH2]C1=S | 1.06 ± 0.09 | -0.56 ± 0.02 |
| [SiH-]=C1C=[S+]C1 | 1.69 ± 0.02 | -0.72 ± 0.02 |
| C1=[S+][C-]2[SiH2]C12 | 2.29 ± 0.02 | 0.43 ± 0.02 |

---

CC1(C)COS1.NCC(F)[SiH3]

| product | barrier (eV) | reaction energy (eV) |
|---|---|---|
| CC(C)(S)CO[SiH2]C(F)CN | 1.02 ± 0.04 | -3.16 ± 0.03 |

---

C1=NC23C=[PH]2N3S1.CC(C)CBr

| product | barrier (eV) | reaction energy (eV) |
|---|---|---|
| CC(C)[C@H](Br)[C@]1(C=P)N=CSN1 | 3.08 ± 0.04 | -0.75 ± 0.04 |

---

C/N=C(\Br)C1(C)CO1

| product | barrier (eV) | reaction energy (eV) |
|---|---|---|
| C/N=C(\Br)C(C)C=O | 2.28 ± 0.09 | -0.92 ± 0.02 |
| C=C(CO)/C(Br)=N/C | 2.69 ± 0.03 | -0.55 ± 0.02 |
| CN=C=C(C)OCBr | 2.76 ± 0.03 | 0.61 ± 0.02 |

---

C[C@H](O)[C@H](F)P(O)Br

| product | barrier (eV) | reaction energy (eV) |
|---|---|---|
| C[C@H](O)[C@@H](Br)P(O)F | 1.86 ± 0.02 | -0.78 ± 0.02 |
| Br.C[C@H](O)[C@H](F)P=O | 2.12 ± 0.02 | 1.62 ± 0.03 |
| Br.C/C=C/F.O=PO | 2.28 ± 0.03 | 0.79 ± 0.03 |
| C/C=C(\F)P(O)Br.O | 2.97 ± 0.02 | 0.47 ± 0.02 |
| C=CC(F)P(O)Br.O | 3.19 ± 0.02 | 0.60 ± 0.02 |
| C.O=CC(F)P(O)Br | 4.16 ± 0.02 | 0.66 ± 0.02 |

---

C1SC2=NNC12.O=c1[nH]c(F)ns1

| product | barrier (eV) | reaction energy (eV) |
|---|---|---|
| C1SC2=NNC12.Oc1nc(F)ns1 | 0.53 ± 0.04 | 0.22 ± 0.04 |
| O[C@]1([C@@]23N=N[C@@H]2CS3)NC(F)=NS1 | 1.53 ± 0.04 | -0.86 ± 0.04 |